Calculated reaction energies (gas phase, electronic energies; reactants and products apart; closed-shell steps only; from a machine-learned potential)

# C1=NO[C@@H]2C[C@H]12.C=C(F)NO

| product | reaction energy (kJ/mol) | kind |
|---|---|---|
| O/N=C(/F)C[C@@H]1NO[C@@H]2C[C@H]12 | -93 ± 3 | addition |
| O/N=C(\F)CN1C[C@H]2C[C@H]2O1 | -67 ± 3 | addition |

# COC(C)(CP)[SiH2]CC(C)C

| product | reaction energy (kJ/mol) | kind |
|---|---|---|
| C=C(CP)[SiH2]CC(C)C.CO | 54 ± 3 | loss of methanol |
| C.C/C=C/[SiH2]C(C)(CP)OC | 81 ± 3 | loss of methane |
| C=CC.COC(C)(CP)[SiH2]C | 95 ± 3 | loss of propene |

# C[C@@H]1C(=O)C=CON(C)[C@@H]1C

| product | reaction energy (kJ/mol) | kind |
|---|---|---|
| C=N[C@H](C)[C@H](C)C(=O)CC=O | -122 ± 3 |  |
| C[C@@H]1C(=O)[C@H](C=O)N(C)[C@@H]1C | -163 ± 3 | [1,3] shift of a group |
| C=CC(=O)[C@@H](C)[C@@H](C)[N+](=C)[O-] | 44 ± 3 |  |
| C=CN(C)O/C=C\C(O)=C\C | 107 ± 3 |  |

# CN1CC(O)NCS1

| product | reaction energy (kJ/mol) | kind |
|---|---|---|
| CN(CC=O)SCN | 42 ± 2 |  |
| C=NC(O)CN(C)S | 75 ± 2 |  |
| CN1CC=NCS1.O | 51 ± 2 | loss of water |
| CN[C@@H]1SCN[C@@H]1O | -48 ± 2 |  |

# C=C([C@H](C)SN)[C@@H](O)NC

| product | reaction energy (kJ/mol) | kind |
|---|---|---|
| C=C(C=O)C(C)SN.CN | 42 ± 3 | loss of methylamine |
| C=C(/C=N/C)C(C)SN.O | 24 ± 3 | loss of water |
| C=C(C(C)=S)C(O)NC.N | 29 ± 3 | loss of ammonia |
| C=CC(C)SN.CNC=O | -2 ± 3 |  |

# C=C(NSC)C(C)=C=CF

| product | reaction energy (kJ/mol) | kind |
|---|---|---|
| C=S.CC(=N)C(C)=C=CF | 58 ± 3 |  |
| C#C/C(C)=C(\CF)NSC | 0 ± 3 | [1,5] shift of a group |

# NSSC(=C=S)NCO

| product | reaction energy (kJ/mol) | kind |
|---|---|---|
| NSSC1=C(S)OCN1 | -38 ± 3 |  |
| NSSC(=C\[S-])/[NH+]=C\O | -8 ± 3 | [1,4] hydrogen shift |
| N=S.OCNC(=S)C=S | 122 ± 9 |  |
| C=O.N=C(C=S)SSN | 46 ± 3 | loss of formaldehyde |
| N=CO.NSSC#CS | 79 ± 3 |  |
| NSS/C(C=S)=N\CO | -11 ± 3 | [1,3] hydrogen shift |
| C=NC(=C=S)SSN.O | 50 ± 3 | loss of water |

# C=C1CC1=S.OCC(F)CCl

| product | reaction energy (kJ/mol) | kind |
|---|---|---|
| O[C@@H](CC1=C(S)C1)[C@H](F)CCl | -95 ± 3 | addition |
| OC[C@@H](F)[C@@H](Cl)CC1=C(S)C1 | -83 ± 3 | addition |